Computed reactions and their energies (gas phase, no zero-point energy; relative to separate molecules; ±1.1 kcal/mol)

Reactant: C=CC(=C)C.N#Cc1ccc(C2=CC2)cc1
Product: CC1=CC[C@H]2C[C@@]2(c2ccc(C#N)cc2)C1
Reaction energy: -66.8 kcal/mol

Reactant: C=CC(=C)C.N#Cc1ccc(C2=CC2)cc1
Product: CC1=CC[C@H]2C=C(C3=CC3)C=C[C@@]2(C#N)C1
Reaction energy: -9.3 kcal/mol